Isomers by computed energy, kcal/mol (gas phase, electronic energies; best shapes found; ±0.6 kcal/mol)

isomer,energy
CB[C@H](C)[C@H](OCC)PC,0.0
BC[C@H](C)[C@@H](OCC)PC,11.2
BC(C)(C)C(OCC)PC,14.5

---

isomer,energy
CNC1CC(=O)C1=O,0.0
C/N=C/COC=C=O,24.6
CNC1COC1=C=O,32.6
CN1[C@H]2CO[C@]21C=O,36.0

---

isomer,energy
CN(C=N)CS,0.0
CN/C=N/CS,3.0
CN(C=[NH2+])C[S-],12.3
C[NH+](C=N)C[S-],33.0

---

isomer,energy
C[C@H](S)[C@@H](O)C(=O)O,0.0
CC(=S)C(O)C(O)O,20.8
C=C(S)C(O)C(O)O,28.0
C[C@]1(S)O[C@H](O)[C@H]1O,33.2

---

isomer,energy
C[C@H]1PCO[C@]1(C)N,0.0
C/C(N)=C(/C)PCO,11.7
C/C(=P\CO)C(C)N,20.1

---

isomer,energy
C=CC1=NN[C@H]2C=C[C@@]2(Br)C1,0.0
C=CC1(N=N)C=CC=C(Br)C1,1.2
C=C[C@]1(N=N)C[C@@]2(Br)C=C[C@H]21,33.9